Lowest calculated barriers found (electronic energies, gas phase; products apart)

CO/C(P)=C1\CCS1
  C/[O+]=C(\P)C1([S-])CC1   energy change 164 ± 2 kJ/mol; activation energy 224 ± 2 kJ/mol
  CO.P=C=C1CCS1   energy change 92 ± 2 kJ/mol; activation energy 225 ± 2 kJ/mol
  COC1=C(P)SCC1   energy change -76 ± 2 kJ/mol; activation energy 373 ± 2 kJ/mol
C=C1C=C(N)C(C)(Br)N1O
  Cc1c(N)cc(CBr)n1O   energy change -23 ± 3 kJ/mol; activation energy 110 ± 3 kJ/mol
  C=C1C=C(N)C(C)(Br)[NH+]1[O-]   energy change 100 ± 3 kJ/mol; activation energy 218 ± 3 kJ/mol
  C=C(C=C=N)N(O)C(C)Br   energy change 123 ± 3 kJ/mol; activation energy 459 ± 3 kJ/mol
NSC(=O)/C(=C\O)C(O)N=O
  NS/C(O)=C(/C=O)C(O)N=O   energy change 26 ± 3 kJ/mol; activation energy 29 ± 3 kJ/mol
  N=O.NSC(=O)/C(C=O)=C\O   energy change 62 ± 9 kJ/mol; activation energy 341 ± 9 kJ/mol
  NSC(=O)/C=C\O.O=CN=O   energy change 86 ± 9 kJ/mol; activation energy 358 ± 3 kJ/mol